Calculated reactions, lowest barriers found (gas phase, no zero-point energy; reactants and products apart; closed-shell steps only; ±0.6 kcal/mol)

# C#CC(S)(C=C)C=O

| product | barrier (kcal/mol) | reaction energy (kcal/mol) | kind |
|---|---|---|---|
| C#C[C@]1(C=C)S[C@@H]1O | 38.6 | 0.9 |  |
| C=C=C(S)C=C.[C-]#[O+] | 42.0 | -7.7 | loss of carbon monoxide |
| C#C[C@]1(C=O)S[C@@H]1C | 53.0 | -8.8 |  |
| C=CC1(C=O)SC1=C | 58.7 | -16.0 |  |
| C#CC(=S)C=C.C=O | 66.1 | 20.1 | loss of formaldehyde |
| O=CC12C=CC[C-]1[SH+]2 | 71.7 | 22.0 |  |

# CN/C=C(\C)N.N=C(Cl)OCBr

| product | barrier (kcal/mol) | reaction energy (kcal/mol) | kind |
|---|---|---|---|
| C/N=C/[C@](C)(N)[C@@](N)(Cl)OCBr | 20.3 | -24.9 | addition |
| CN[C@H](C(C)=N)[C@@](N)(Cl)OCBr | 30.1 | -17.8 | addition |
| CN[C@H](C(C)=N)[C@](N)(Cl)OCBr | 33.1 | -21.9 | addition |

# CC(=O)Nc1cc[nH]n1

| product | barrier (kcal/mol) | reaction energy (kcal/mol) | kind |
|---|---|---|---|
| C/C(O)=N\c1cc[nH]n1 | 46.3 | 11.7 | [1,3] hydrogen shift |
| CC(=O)Nc1ccn[nH]1 | 50.1 | 0.6 | [1,5] hydrogen shift |
| CC(=O)NC1=CCN=N1 | 52.0 | 24.7 | [1,5] hydrogen shift |
| C=C(O)Nc1cc[nH]n1 | 67.7 | 25.5 | [1,3] hydrogen shift |
| C.O=C=Nc1cc[nH]n1 | 86.7 | 16.7 | loss of methane |
| CC(=O)NC1=N[NH2+][C-]=C1 | 87.5 | 68.0 | [1,2] hydrogen shift |
| C/C([O-])=N\C1=N[NH+]=CC1 | 93.4 | 44.3 | [1,3] hydrogen shift |

# C=CC12C=C1C2.CC(Br)C1=CS1

| product | barrier (kcal/mol) | reaction energy (kcal/mol) | kind |
|---|---|---|---|
| C=C[C@]12C=C1[C@H]2[C@H]1S[C@@H]1[C@H](C)Br | 6.1 | -57.9 | addition |

# CC(C)c1cc([N+](=O)[O-])[nH]n1

| product | barrier (kcal/mol) | reaction energy (kcal/mol) | kind |
|---|---|---|---|
| CC(C)C1=C/C(=[N+](\[O-])O)N=N1 | 33.0 | 25.2 | [1,4] hydrogen shift |
| CC(C)c1cc(ON=O)[nH]n1 | 69.5 | 1.2 | [1,2] shift of a group |

# OCc1ccn[nH]1

| product | barrier (kcal/mol) | reaction energy (kcal/mol) | kind |
|---|---|---|---|
| OCc1cc[nH]n1 | 50.6 | -0.4 | [1,5] hydrogen shift |
| OCC1C=CN=N1 | 54.9 | 26.9 | [1,5] hydrogen shift |
| C1=NNC2(C1)CO2 | 69.4 | 35.4 |  |
| C=O.c1cn[nH]c1 | 87.0 | 20.5 | loss of formaldehyde |
| N=C=CC(=N)CO | 90.5 | 21.6 |  |

# COC(=O)c1cc(S(C)=O)[nH]n1

| product | barrier (kcal/mol) | reaction energy (kcal/mol) | kind |
|---|---|---|---|
| COC(=O)C1=NNC2(C1)CS2=O | 80.1 | 21.3 |  |

# C=C(C)c1cc(C(C)C)n[nH]1

| product | barrier (kcal/mol) | reaction energy (kcal/mol) | kind |
|---|---|---|---|
| CC(C)=C1C=C(C(C)C)N=N1 | 55.8 | 17.8 | hydrogen shift |